Isomers, calculated energies in kcal/mol (electronic energies, gas phase; best shapes found; from a machine-learned potential, ±0.5 kcal/mol)

CCSC(C)=O  0
CCCC(O)=S  5
C=C(O)SCC  21